Easiest reactions found, calculated (gas phase, electronic energies; products apart; closed-shell steps only; ±0.6 kcal/mol)

reactant: CC(=N/O)/C(N)=C/S
product: C/C(N=O)=C(\N)CS
barrier: 28.4 kcal/mol
reaction energy: +7.3 kcal/mol


reactant: C=CC(CC)(NC)OC
product: C/C=C(/CC)OC.C=N
barrier: 57.6 kcal/mol
reaction energy: +17.6 kcal/mol

reactant: C=CC(CC)(NC)OC
product: C=C/C(CC)=N/C.CO
barrier: 58.5 kcal/mol
reaction energy: +11.6 kcal/mol

reactant: C=CC(CC)(NC)OC
product: C=CC(=O)CC.CNC
barrier: 70.6 kcal/mol
reaction energy: +3.3 kcal/mol

reactant: C=CC(CC)(NC)OC
product: C=[C-]C(CC)([NH2+]C)OC
barrier: 71.9 kcal/mol
reaction energy: +66.2 kcal/mol

reactant: C=CC(CC)(NC)OC
product: C=C.CC/C(=N\C)OC
barrier: 83.7 kcal/mol
reaction energy: +9.8 kcal/mol

reactant: C=CC(CC)(NC)OC
product: C=CC(CC)([NH2+][CH2-])OC
barrier: 85.0 kcal/mol
reaction energy: +65.8 kcal/mol

reactant: C=CC(CC)(NC)OC
product: C=C/C(=N/C)OC.CC
barrier: 101.8 kcal/mol
reaction energy: +12.3 kcal/mol